Isomers, calculated energies in kJ/mol (gas phase, no zero-point energy; best shapes found; ±3 kJ/mol)

isomer,energy
O=C(C=C1C=CC(=[N+]([O-])[O-])C=C1)C[N+](=O)[O-],0
O=NOCC(=O)C=C1C=CC(=[N+]([O-])[O-])C=C1,20
O=C(C=C1C=CC(=[N+]([O-])[O-])C=C1)/C=[N+](/[O-])O,56

isomer,energy
CC[C@]1(C(N)=O)S[C@@H]1S,0
C/C=C(/C(N)=O)C(S)S,10
C/C=C(/C(=N)O)C(S)S,68

isomer,energy
CCC(Cl)NCC(=O)Cl,0
CCC(Cl)(NC)C(=O)Cl,12
CC[C@]1(Cl)NC[C@@]1(O)Cl,90

isomer,energy
C/C(C(=O)F)=C(\F)CBr,0
C/C(C(=O)F)=C(\Br)CF,26
C[C@]1(C(=O)F)[C@@H](Br)[C@H]1F,81
C[C@@]1(F)C(=O)[C@H](F)[C@@H]1Br,114